Calculated barriers (electronic energies, gas phase; relative to separate molecules; machine-learned potential, ±0.04 eV)

CC=C(Cl)Cl.C[Si]1(C)NC1Cl

| product | barrier (eV) |
|---|---|
| CC(=C(Cl)Cl)[Si](C)(C)NCCl | 1.87 |

C1COCN=N1.SC1=COC1

| product | barrier (eV) |
|---|---|
| C1COC[NH+]=N1.[S-]C1=COC1 | 0.42 |
| S=C1COC1N1COCCN1 | 0.44 |
| S[C@@H]1CO[C@H]1N1CCOC=N1 | 1.35 |